Computed reactions, easiest found (gas phase, electronic energies; products apart; closed-shell steps only; from a machine-learned potential, ±0.7 kcal/mol)

From CCCCN=C=C(C)N

| product | barrier (kcal/mol) | reaction energy (kcal/mol) | kind |
|---|---|---|---|
| C=CCC.CC(N)C#N | 36.4 | -8.1 |  |
| CC=N.[C-]#[N+]CCCC | 71.6 | +6.7 |  |
| CCCC/N=C\C(C)=N | 78.8 | -12.0 | [1,3] hydrogen shift |

From CC(C)(C)[N+]#CCCl

| product | barrier (kcal/mol) | reaction energy (kcal/mol) | kind |
|---|---|---|---|
| CC(C)(C)[N+]1=C(Cl)C1 | 68.3 | +29.3 |  |

From C=CN[C@H](O)[C@@](C)(F)SN

| product | barrier (kcal/mol) | reaction energy (kcal/mol) | kind |
|---|---|---|---|
| CC(F)(C=O)SN.CC=N | 35.4 | +14.6 |  |
| C=CN.CC(F)(C=O)SN | 41.5 | +17.6 |  |
| C=C/N=C/C(C)(F)SN.O | 55.7 | +13.3 | loss of water |
| C/C=N/[C@H](O)[C@@](C)(F)SN | 65.7 | -6.3 | [1,3] hydrogen shift |